Loss of carbon dioxide, calculated (gas phase, electronic energies; products apart; ±0.5 kcal/mol)

(reaction energy, barrier; kcal/mol)
- N/C=C\C(=S)C(=O)O → N/C=C\[C]S.O=C=O: 48, 41
- C[C@@H]1C2=COC(=O)[C@@H]21 → C[C@@H]1C2=C[C@@H]21.O=C=O: 13, 43
- CC(O)=C=C(C)OC=O → CC#CC(C)O.O=C=O: -16, 46
- CC(OC=O)C1=CC1 → CC=C1CC1.O=C=O: -33, 48